Computed reactions, easiest found (electronic energies, gas phase; products apart; machine-learned potential, ±1.8 kJ/mol)

Reactions of NCCNC=O
  OC1NCCN1   Ea = 203 kJ/mol   ΔE = 45 kJ/mol
  NCC/N=C/O   Ea = 206 kJ/mol   ΔE = 55 kJ/mol
  C=CN.N=CO   Ea = 283 kJ/mol   ΔE = 114 kJ/mol
  C=CNC=O.N   Ea = 294 kJ/mol   ΔE = 57 kJ/mol
  N=COCCN   Ea = 301 kJ/mol   ΔE = 70 kJ/mol
  NCCN=C=O.[H][H]   Ea = 365 kJ/mol   ΔE = 112 kJ/mol
  NC1NCCO1   Ea = 367 kJ/mol   ΔE = 55 kJ/mol
  C=NC=O.CN   Ea = 499 kJ/mol   ΔE = 158 kJ/mol